Loss of propene: 7 computed examples (gas phase, electronic energies; closed-shell steps only; ±0.6 kcal/mol)

barrier in kcal/mol
- CCCS[C@@H]1C[C@@H]1C → C=CC.C[C@H]1C[C@H]1S: 78
- C=CN(C(=C)C=O)C(C)C → C=C(C=O)/N=C\C.C=CC: 63
- CCCC(=S)C(O)Br → C=CC.OC(Br)C=S: 62
- C=C(C)[Si](C)(O)CCl → C=CC.C[Si](=O)CCl: 65
- CCCNC(O)CO → C=CC.NC(O)CO: 80
- CC(C)N[SiH3] → C=CC.N[SiH3]: 77
- C=CCOC(C)([SiH3])Br → C=CC.CC(=O)[SiH2]Br: 46